Loss of formaldehyde, calculated (gas phase, no zero-point energy; products apart, ions in contact; closed-shell steps only)

(barrier, reaction energy; kJ/mol)
CCOC(CC)OC=O>>C=O.CCOC(=O)CC  266 ± 2  +52 ± 2
CO[C@H]1C[C@@](O)(CO)N=N1>>C=O.OCC1(O)CC=NN1  262 ± 3  +33 ± 3
N#CC(CO)OP(=O)(O)O>>C=O.N=C=COP(=O)(O)O  254 ± 3  +221 ± 3
CCC(C#CO)(CO)C(C)=O>>C=O.CCC(C#CO)C(C)=O  391 ± 2  +87 ± 2
O=P(O)(O)OC(CO)CO>>C=O.O=P(O)(O)OCCO  391 ± 3  +82 ± 3
COC/[O+]=C(\Cl)CB(O)O>>C=O.C[OH+]B(O)CC(=O)Cl  256 ± 3  +42 ± 3
CO[SiH](N)O/C=C(\N)O>>C=O.N[SiH2]O/C=C(\N)O  337 ± 3  +225 ± 3
COC(C)(Cl)/C(C)=C\SC>>C=O.CSC/C(C)=C(\C)Cl  236 ± 3  +59 ± 3
CCN(C#N)CO>>C=O.CCN=C=N  180 ± 2  +96 ± 2
CNC(Cl)=C=C(CF)SCO>>C=O.CN/C(Cl)=C/C(=S)CF  109 ± 3  -2 ± 3
C=CC(C)(OC)OCS>>C/C=C(\C)OCS.C=O  202 ± 3  +70 ± 3
CCSC(C)(C)CCO>>C=O.CCSC(C)(C)C  381 ± 9  +71 ± 3
C=CC(N=C)(OC)OC>>C=N/C(=C\C)OC.C=O  195 ± 3  +42 ± 3